Calculated reactions, lowest barriers found (gas phase, no zero-point energy; reactants and products apart; machine-learned potential)

reaction, barrier, reaction energy (kJ/mol)
CC1=C(N=S)CCNC1 >> C=C1CNCC/C1=N/S  86 ± 9  -36 ± 9
CC1=C(N=S)CCNC1 >> CC1CNC=C/C1=N\S  231 ± 9  -94 ± 9
CC1=C(N=S)CCNC1 >> CC12CN1CC/C2=N\S  291 ± 9  -10 ± 9
OC1C/C(=C(/S)Br)O1 >> O=CCC(=O)C(S)Br  163 ± 2  -83 ± 2
OC1C/C(=C(/S)Br)O1 >> O=CC/C(O)=C(/S)Br  166 ± 3  -57 ± 2
OC1C/C(=C(/S)Br)O1 >> O[C@H]1C[C@]1(O)C(=S)Br  173 ± 3  +4 ± 2
OC1C/C(=C(/S)Br)O1 >> Br.OC1CC(=C=S)O1  227 ± 2  +120 ± 2
C=C=C1[C@H](C)OC(=O)[C@]1(C)N >> CC#CC(C)OC(=O)C(C)=N  216 ± 3  +49 ± 3
C=C=C1[C@H](C)OC(=O)[C@]1(C)N >> C=C1OC(=O)C(C)(N)/C1=C/C  265 ± 3  -62 ± 3
C=C=C1[C@H](C)OC(=O)[C@]1(C)N >> C=C=C(C=C)C(C)(N)C(=O)O  271 ± 3  +38 ± 3
C=C=C1[C@H](C)OC(=O)[C@]1(C)N >> C=C=CC(C)OC(=O)C(C)=N  418 ± 3  +54 ± 3
C=C1CCCCC1S >> C[C@]12CCCC[C@H]1S2  220 ± 2  -15 ± 2
C=C1CCCCC1S >> CC1=C(S)CCCC1  225 ± 2  -16 ± 2
C=C1CCCCC1S >> C=CCCCCC=S  250 ± 9  +97 ± 2
C=C1CCCCC1S >> C=C1C=CCCC1.S  274 ± 9  +70 ± 2
C=C1CCCCC1S >> C=CCC/C(C)=C/S  296 ± 2  +85 ± 2
C=C1CCCCC1S >> S[C@H]1CCC[C@H]2C[C@H]21  349 ± 9  +39 ± 2
CC1CCN(/C(O)=N\CF)N1 >> CC1CCN(C(=O)NCF)N1  133 ± 3  -96 ± 3
CC1CCN(/C(O)=N\CF)N1 >> C.O/C(=N/CF)N1CCC=N1  375 ± 9  +38 ± 3
C/C(N)=C/C=O.SC1=NCNC1 >> C[C@](N)(/C=C\O)[C@@H]1NCN=C1S  206 ± 4  0 ± 4
C/C(N)=C/C=O.SC1=NCNC1 >> CC(N)(CC=O)N1CNC=C1S  213 ± 4  +39 ± 4
C/C(N)=C/C=O.SC1=NCNC1 >> CC(=N)C(C=O)[NH+]1CNC[C-]1S  261 ± 4  +217 ± 4
C/C(N)=C/C=O.SC1=NCNC1 >> C/C(N)=C/COSC1=NCNC1  341 ± 9  +47 ± 4
O=C[C@H]1N[C@@]2(Br)O[C@@H]12 >> O=C/C=[NH+]\C(Br)=C\[O-]  81 ± 2  -56 ± 2
O=C[C@H]1N[C@@]2(Br)O[C@@H]12 >> O=C[C@H]1NC(=O)[C@@H]1Br  183 ± 9  -193 ± 2
O=C[C@H]1N[C@@]2(Br)O[C@@H]12 >> N=C(Br)[C@H]1O[C@@H]1C=O  232 ± 9  -81 ± 2
O=C[C@H]1N[C@@]2(Br)O[C@@H]12 >> O=C[C@H]1N=C(Br)[C@H]1O  250 ± 2  -91 ± 2
O=C[C@H]1N[C@@]2(Br)O[C@@H]12 >> O/C=C1/N[C@@]2(Br)O[C@@H]12  300 ± 2  +47 ± 2
B1C=C=CN=C1.FC12O[PH]1=C2Br >> FC12C(Br)=[PH]1[O+]2c1c[bH-]cnc1  -9 ± 4  -15 ± 4